Computed reactions and their energies (gas phase, electronic energies; products apart; ±0.6 kcal/mol)

reaction, reaction energy (kcal/mol)
C=C(F)C/C(N)=C(/C)N >> CC(=N)[C@@]1(N)C[C@]1(C)F  3
C=C(F)C/C(N)=C(/C)N >> CC1=C(N)CC(C)(F)N1  -22
C=C(F)C/C(N)=C(/C)N >> CC(=N)[C@]1(N)C[C@@H](F)C1  -1
C=C(F)C/C(N)=C(/C)N >> C/C(F)=C\C(N)=C(\C)N  -3
C=C(F)C/C(N)=C(/C)N >> C=C=C/C(N)=C(/C)N.F  23
C/C=C\C(F)(S)C(C)=N >> C/C=C\C(=S)C(C)=N.F  5
C/C=C\C(F)(S)C(C)=N >> CC[C@@H]1S[C@@]1(F)C(C)=N  -7
C/C=C(/C)[SiH](C)CCl >> C[C@@H]1C[C@]1(C)[Si@H](C)Cl  -28
C/C=C(/C)[SiH](C)CCl >> C[C@@H]1[C@@H](C)[Si]1(C)CCl  12
C/C=C(/C)[SiH](C)CCl >> C[C@@H](Cl)[C@@]1(C)C[Si@@H]1C  13
C/C=C(/C)[SiH](C)CCl >> C=[Si](C)/C(C)=C\C.Cl  34
C/C=C(/C)[SiH](C)CCl >> C=C[C@@H](C)[Si@H](C)CCl  3
C/C=C(/C)[SiH](C)CCl >> C.C=C/C(C)=[SiH]\CCl  49
C/C=C(/C)[SiH](C)CCl >> C.C=C/C(C)=[SiH]/CCl  51
C/C=C(/C)[SiH](C)CCl >> C=C/C(C)=[SiH]/C.CCl  47
C=C(C)C(=C)O/C=C1/NCO1 >> C=C(C)C(=C)OC=C=N.C=O  16
C=C(C)C(=C)O/C=C1/NCO1 >> C=C(C)C(=C)O[C]C1NCO1  47
C=C(C)C(=C)O/C=C1/NCO1 >> C#CC(=C)C.O=CC1NCO1  26
C=C(C)C(=C)O/C=C1/NCO1 >> C=N/C(O)=C/OC(=C)C(=C)C  -20